Retro-[4+2] cycloaddition: 6 computed examples (electronic energies, gas phase; products apart; closed-shell steps only; ±0.6 kcal/mol)

(reaction energy; kcal/mol)
CC1=C=C(Cl)CCO1>>C=C(Cl)C#CC.C=O  11
NC1=CP(Br)[C@H](F)O[C@@H]1Br>>NC(/C=P\Br)=C\Br.O=CF  13
CC1=COCCN1N>>C/C(C=O)=N\N.C=C  9
CC1(C)C=CCCO1>>C=CC=C(C)C.C=O  31
C=CC1=CSCC(C)N1>>C=CC.C=CC(=N)C=S  42
O=C=C1C=NCCO1>>C=NC=C=C=O.C=O  39